Calculated barriers (gas phase, electronic energies; relative to separate molecules)

CC1=C=C(CN)CC(C)=C1F
* C=C(C)/C(F)=C(/C)C#CCN, activation energy 27.3 ± 0.8 kcal/mol  (ring opening)
* CC1=C(F)C(C)(CN)CC#C1, activation energy 70.5 ± 0.8 kcal/mol  ([1,5] shift of a group)

C=COC(=C)CO
* C=C1COC(C)O1, activation energy 54.4 ± 0.3 kcal/mol
* C#CCO.CC=O, activation energy 59.3 ± 0.3 kcal/mol  (loss of acetaldehyde)
* C=COC(C)C=O, activation energy 60.3 ± 0.3 kcal/mol
* C#C.CC(=O)CO, activation energy 61.4 ± 0.3 kcal/mol  (loss of acetylene)
* C=COC1(C)CO1, activation energy 64.4 ± 0.3 kcal/mol
* C=C=CO.CC=O, activation energy 65.7 ± 0.3 kcal/mol  (loss of acetaldehyde)

CC1=NC1(O)S.O=CC1C=C1
* CC1=N[C@]1(O)S[C@@H](O)C1C=C1, activation energy 26.5 ± 0.8 kcal/mol  (addition)
* CC1=N[C@]1(S)O[C@H]1C[C@@H]1C=O, activation energy 46.2 ± 0.8 kcal/mol  (addition)
* CC1=N[C@]1(S)O[C@@H]1C[C@H]1C=O, activation energy 47.7 ± 0.8 kcal/mol  (addition)

O=C(O)[C@H]1CCO[C@@H]1S
* O=C(O)C(C=S)CCO, activation energy 38.3 ± 0.6 kcal/mol
* OC1(O)S[C@H]2OCC[C@@H]21, activation energy 59.4 ± 0.7 kcal/mol
* OC(O)=CCCOC=S, activation energy 63.1 ± 0.7 kcal/mol
* O=C(O)/C(=C\S)CCO, activation energy 73.8 ± 0.6 kcal/mol
* O=C=O.SC1CCCO1, activation energy 78.1 ± 0.6 kcal/mol  (loss of carbon dioxide)
* O.O=C=C1CCOC1S, activation energy 80.1 ± 0.6 kcal/mol  (loss of water)
* C=COC(S)C=C(O)O, activation energy 80.5 ± 0.6 kcal/mol
* C=C[C@H](C(=O)O)[C@H](O)S, activation energy 84.8 ± 0.6 kcal/mol